Computed reactions and their energies (gas phase, no zero-point energy; reactants and products apart)

Reactions of C1=C2CN2O1
→ O=CC1=NC1: energy change -80.9 ± 0.4 kcal/mol


Reactions of N#CC1(S)CO1.O=C(Cl)C1=NS1
→ Cl.N#CC1(SC(=O)C2=NS2)CO1: energy change -5.7 ± 0.8 kcal/mol
→ N#C[C@]1(S[C@]2(C(=O)Cl)NS2)CO1: energy change -29.4 ± 0.8 kcal/mol


Reactions of C/C=C(\CCl)C(C)(O)CCl
→ C=CC(=C)C(C)(O)CCl.Cl: energy change +17.9 ± 0.7 kcal/mol
→ C/C=C(\CCl)C(C)(Cl)CO: energy change +2.6 ± 0.7 kcal/mol
→ C=C(CCl)/C(=C/C)CCl.O: energy change +13.9 ± 0.7 kcal/mol
→ C/C=C(CCl)/C(C)=C/Cl.O: energy change +13.1 ± 0.7 kcal/mol
→ CC[C@]1(CCl)O[C@@]1(C)CCl: energy change +9.3 ± 0.7 kcal/mol
→ C/C=C\CCl.CC(=O)CCl: energy change +14.8 ± 0.7 kcal/mol
→ C/C=C(\CCl)C(C)=O.CCl: energy change +9.0 ± 0.7 kcal/mol
→ C.C/C=C(\CCl)C(=O)CCl: energy change +9.4 ± 0.7 kcal/mol